Lowest calculated barriers found (electronic energies, gas phase; products apart, ions in contact; closed-shell steps only)

# C/N=C(\O)OC/C=C\N
1. C/N=C(\O)OCCC=N; barrier 34.9 ± 0.6 kcal/mol, ΔE -1.8 ± 0.6 kcal/mol
2. CN=C=O.N/C=C\CO; barrier 43.2 ± 0.6 kcal/mol, ΔE +3.1 ± 0.6 kcal/mol

# C=CCC(C)(F)C(O)=C=O
1. CC1(F)CCCC(=O)C1=O; barrier 34.7 ± 0.7 kcal/mol, ΔE -38.1 ± 0.7 kcal/mol
2. C[C@@H]1C[C@@](C)(F)C(=O)C1=O; barrier 35.2 ± 0.8 kcal/mol, ΔE -35.8 ± 0.7 kcal/mol
3. C[C@@H]1C[C@](C)(F)C(=O)C1=O; barrier 38.7 ± 0.7 kcal/mol, ΔE -34.9 ± 0.7 kcal/mol
4. C[C@@H]1C[C@](C)(F)C(=C=O)O1; barrier 49.6 ± 0.7 kcal/mol, ΔE -10.3 ± 0.7 kcal/mol

# C/C=C1/SC(C)(C)CC1C
1. C=C(C)CC(C)C(=S)CC; barrier 58.9 ± 0.7 kcal/mol, ΔE +17.3 ± 0.7 kcal/mol

# O=CSCSC(=O)O
1. O=C=O.O=CSCS; barrier 41.9 ± 0.6 kcal/mol, ΔE -6.3 ± 0.6 kcal/mol  (loss of carbon dioxide)
2. C=S.O=COC(O)=S; barrier 51.1 ± 0.6 kcal/mol, ΔE +41.1 ± 0.6 kcal/mol
3. O=C(O)SCOC=S; barrier 53.3 ± 0.6 kcal/mol, ΔE +11.0 ± 0.6 kcal/mol  ([1,3] shift of a group)
4. C=S.O=C(O)OC=S; barrier 53.4 ± 0.6 kcal/mol, ΔE +35.2 ± 0.6 kcal/mol
5. C=S.O=CSC(=O)O; barrier 55.3 ± 0.6 kcal/mol, ΔE +29.1 ± 0.6 kcal/mol
6. O=C(O)SCS.[C-]#[O+]; barrier 57.4 ± 0.6 kcal/mol, ΔE +4.0 ± 0.6 kcal/mol  (loss of carbon monoxide)
7. O=CSCOC(O)=S; barrier 62.5 ± 0.6 kcal/mol, ΔE +16.5 ± 0.6 kcal/mol  ([1,3] shift of a group)
8. O=C1OC(O)SCS1; barrier 76.5 ± 0.6 kcal/mol, ΔE +10.1 ± 0.6 kcal/mol

# Cc1ccc(C(Cl)C[O-])cc1
1. Cc1ccc(C2CO2)cc1.[Cl-]; barrier 4.4 ± 0.8 kcal/mol, ΔE -19.0 ± 0.8 kcal/mol  (loss of chloride)
2. CC1=CC2OCC=C2C=C1.[Cl-]; barrier 20.3 ± 0.8 kcal/mol, ΔE -5.7 ± 0.8 kcal/mol  (loss of chloride)
3. Cc1ccc([C-](Cl)CO)cc1; barrier 29.9 ± 0.8 kcal/mol, ΔE +5.0 ± 0.8 kcal/mol  ([1,3] hydrogen shift)
4. C=CCl.Cc1ccc([O-])cc1; barrier 44.1 ± 0.8 kcal/mol, ΔE -0.3 ± 0.8 kcal/mol
5. Cc1ccc(/C=C/O)cc1.[Cl-]; barrier 60.0 ± 0.8 kcal/mol, ΔE -28.4 ± 0.8 kcal/mol  (loss of chloride)
6. CC12C=CC(=CCO1)C=C2.[Cl-]; barrier 60.8 ± 0.8 kcal/mol, ΔE +48.1 ± 0.8 kcal/mol  (loss of chloride)

# CC[C@@H](O)[C@](F)(Br)[C@@](C)(N)S
1. CC[C@@H](O)[C@](F)(Br)[C@@](C)([NH3+])[S-]; barrier 28.1 ± 0.8 kcal/mol, ΔE +10.5 ± 0.8 kcal/mol  ([1,3] hydrogen shift)
2. CC(N)=S.CC[C@@H](O)[C@H](F)Br; barrier 66.8 ± 0.8 kcal/mol, ΔE +1.9 ± 0.8 kcal/mol

# C=CC1(P)CO1
1. C=CC(=P)CO; barrier 44.9 ± 0.4 kcal/mol, ΔE -15.8 ± 0.4 kcal/mol
2. C=CC(P)C=O; barrier 46.6 ± 2.1 kcal/mol, ΔE -22.2 ± 0.4 kcal/mol
3. C=C=C(P)CO; barrier 68.2 ± 0.5 kcal/mol, ΔE -1.4 ± 0.4 kcal/mol

# CON(CS)C(C)Cl
1. CO[NH+](C[S-])C(C)Cl; barrier 37.6 ± 0.6 kcal/mol, ΔE +30.5 ± 0.6 kcal/mol  ([1,3] hydrogen shift)
2. CC(Cl)/N=C/S.CO; barrier 60.9 ± 0.6 kcal/mol, ΔE -20.9 ± 0.6 kcal/mol  (loss of methanol)
3. COCN(S)C(C)Cl; barrier 61.5 ± 0.8 kcal/mol, ΔE -20.5 ± 0.6 kcal/mol
4. C/C(Cl)=N\CS.CO; barrier 65.3 ± 0.6 kcal/mol, ΔE -16.5 ± 0.6 kcal/mol  (loss of methanol)
5. C/C(Cl)=[NH+]/C[S-].CO; barrier 75.1 ± 0.6 kcal/mol, ΔE +9.9 ± 0.6 kcal/mol  (loss of methanol)